Loss of methanol, calculated barrier and reaction energy (electronic energies, gas phase; products apart; closed-shell steps only; from a machine-learned potential, ±0.7 kcal/mol)

barrier, reaction energy in kcal/mol
- C=NCC(C)(O)N(O)OC → C=NCC(C)(O)N=O.CO: 44.8, -1.2
- C=C(N)N(C)CC(O)OC → C=C(N)N(C)CC=O.CO: 47.8, 17.5
- COC(NO)SPO → CO.O/N=C\SPO: 58.9, 7.1
- CCC(CCO)(NC)OC → CC/C(=C/CO)NC.CO: 59.6, 14.6
- CNSCC(C)OC → C=CCSNC.CO: 69.1, 18.5
- C=C1C=C(OC)CCC1(C)Br → C=C1C=C=CCC1(C)Br.CO: 88.6, 66.8